Lowest calculated barriers found (gas phase, electronic energies; closed-shell steps only; ±2 kJ/mol)

reaction, reaction energy, barrier (kJ/mol)
c1ccc([O+]=C2CCCC2)cc1>>C1=C([OH+]c2ccccc2)CCC1  119  297